[1,2] hydrogen shift, calculated barrier and reaction energy (gas phase, electronic energies; closed-shell steps only; from a machine-learned potential)

(barrier, reaction energy; kcal/mol)
[BH3-][NH+]=C=NCc1ccc(F)cc1 | [BH3-]N[C]/[NH+]=C\c1ccc(F)cc1 | 79.2 ± 0.9 | +27.1 ± 0.9
OC1=N[C]C(Br)C1 | OC1=NC=C(Br)C1 | 20.4 ± 2.1 | -57.2 ± 2.1
N=NC1=[C-][NH+]=CC1F | N=NC1=CN=CC1F | 48.6 ± 0.6 | -52.2 ± 0.6
CCCNC(=N)/C(=N\S)SC | CCCNC(=N)/C(=[NH+]\[S-])SC | 49.0 ± 0.8 | +5.9 ± 0.8
CC1(C)SN[SiH2]C1=S | CC1(C)S[NH+]=[SiH]C1[S-] | 50.6 ± 0.6 | +44.9 ± 2.1
CC1CN1C(F)(F)Br | CC1[CH-][NH+]1C(F)(F)Br | 73.2 ± 0.6 | +60.8 ± 0.6
C1=NPCCC1 | C1=[NH+][P-]CCC1 | 51.9 ± 0.4 | +15.4 ± 0.5
C=C1P/C(=C\N)C1C | C=C1[P-][C@H](C=[NH2+])[C@@H]1C | 38.4 ± 0.6 | +29.3 ± 0.6
Cc1n[nH]oc1=O | Cc1[nH+]noc1[O-] | 52.8 ± 0.5 | +8.7 ± 0.5
N=NC1=[C-][NH+]=CC1F | N=NC1=C(F)CN[C]1 | 27.0 ± 0.6 | -22.6 ± 0.6
C=C(C#CCl)C1=CCS1 | C=C(C#CCl)[C-]1CC=[S+]1 | 58.8 ± 0.6 | +38.1 ± 2.1
CC(O)C1=COCC1 | C[C@H](O)[C@H]1[C]OCC1 | 63.6 ± 0.3 | +37.5 ± 0.3